Calculated reaction energies (electronic energies, gas phase; reactants and products apart; closed-shell steps only; ±0.6 kcal/mol)

{"reactant": "C#CC#CN.CNC(C)C", "reactions_kcal_mol": [{"product": "C#C/C(C)=C(\\N)NC(C)C", "reaction_energy": -52.1}]}


{"reactant": "CC[SiH2]CC(C)(O)NO", "reactions_kcal_mol": [{"product": "CC[SiH2]CC(C)=O.NO", "reaction_energy": 11.2}, {"product": "C=C(C[SiH2]CC)NO.O", "reaction_energy": 19.0, "type": "loss of water"}, {"product": "C.CC[SiH2]CC(=O)NO", "reaction_energy": -1.4, "type": "loss of methane"}]}


{"reactant": "C=C=C(OCS)SC", "reactions_kcal_mol": [{"product": "C=CC(=O)SC.C=S", "reaction_energy": -16.9}, {"product": "C=C=C(O)SC.C=S", "reaction_energy": 19.1}, {"product": "C=S.CC#COCS", "reaction_energy": 33.1}, {"product": "CC#CSC.O=CS", "reaction_energy": -3.2}, {"product": "C=C1SCOC1SC", "reaction_energy": -32.8}]}


{"reactant": "C#CC(Cl)/C=C(\\F)CC", "reactions_kcal_mol": [{"product": "C=C1[C@@H](Cl)[C@H]1/C(F)=C\\C", "reaction_energy": 6.1}, {"product": "CC/C(F)=C/C1C=C1Cl", "reaction_energy": 16.4}, {"product": "CC/C(F)=C/C1(Cl)C=C1", "reaction_energy": 12.6}, {"product": "C#CC(Cl)C=C=CC.F", "reaction_energy": 26.8, "type": "loss of hydrogen fluoride"}]}


{"reactant": "CSC(P)OC#CC=O", "reactions_kcal_mol": [{"product": "CSC=P.O=C=CC=O", "reaction_energy": -26.8}, {"product": "CSC(P)C(=C=O)C=O", "reaction_energy": -46.1, "type": "[1,3] shift of a group"}, {"product": "C#CC(=O)OC(P)SC", "reaction_energy": -24.0, "type": "[1,3] shift of a group"}]}


{"reactant": "COC(=O)CC(=S)Cl", "reactions_kcal_mol": [{"product": "COC(=O)C=C=S.Cl", "reaction_energy": 17.2, "type": "loss of hydrogen chloride"}, {"product": "COC(=O)/C=C(\\S)Cl", "reaction_energy": -0.5, "type": "[1,3] hydrogen shift"}, {"product": "COC(=S)CC(=O)Cl", "reaction_energy": -0.4}, {"product": "CO/C(O)=C/C(=S)Cl", "reaction_energy": 4.1, "type": "[1,3] hydrogen shift"}, {"product": "C=O.O[C]CC(=S)Cl", "reaction_energy": 84.2, "type": "loss of formaldehyde"}]}